Reactions found by calculation (electronic energies, gas phase; products apart; closed-shell steps only; machine-learned potential, ±0.6 kcal/mol)

C/C(=N/[C:1](Cl)=[O:2])C(C)[NH2:3] → CC1=N[C@@:1](Cl)([OH:2])[NH:3][C@@H]1C (rearrangement): broken N3–H4; formed C1–N3, O2–H4; ΔE = -2.5 kcal/mol   barrier 34.2 kcal/mol

C/C(=N/C(=O)Cl)[CH:1]([CH3:2])[NH2:3] → C/C(=N/C(=O)Cl)[CH:1]=[CH2:2].[NH3:3] (loss of ammonia): broken C1–N3, C2–H4; formed N3–H4; ΔE = 15.3 kcal/mol   barrier 71.3 kcal/mol

C/C(C(C)[NH2:3])=[N:1]/[C:2](=O)Cl → CC(C(C)[NH:3][C:2](=O)Cl)=[NH:1] (rearrangement): broken N1–C2, N3–H4; formed N1–H4, C2–N3; ΔE = -13.1 kcal/mol   barrier 73.0 kcal/mol

Clc1ccc(/[CH:1]=[N:2]/[NH2:3])cc1 → Clc1ccc([C:1]#[N:2])cc1.[NH3:3] (loss of ammonia): broken C1–H4, N2–N3; formed N3–H4; ΔE = -16.9 kcal/mol   barrier 60.5 kcal/mol

Clc1ccc(/[CH:1]=N/[NH2:2])cc1 → Clc1ccc([CH2:1]N=[NH:2])cc1 ([1,3] hydrogen shift): broken N2–H3; formed C1–H3; ΔE = 9.1 kcal/mol   barrier 69.5 kcal/mol